Calculated start, saddle point and product (electronic energies, gas phase; ±3 kJ/mol)

NC(S)(CCl)C(=S)CC=O → [NH3+]C([S-])(CCl)C(=S)CC=O ([1,3] hydrogen shift)

Start (Å)
N -1.43 -0.08 -0.37
C -0.20 -0.83 -0.32
S -0.04 -1.73 -1.92
C -0.16 -1.92 0.74
Cl -0.34 -1.21 2.37
C 1.01 0.11 -0.22
S 2.48 -0.40 0.26
C 0.76 1.56 -0.52
C 0.49 2.23 0.83
O -0.61 2.49 1.23
H -2.21 -0.72 -0.46
H -1.56 0.46 0.49
H -0.58 -0.73 -2.63
H -1.00 -2.60 0.59
H 0.77 -2.47 0.73
H 1.67 2.00 -0.94
H -0.10 1.70 -1.17
H 1.39 2.42 1.43

Saddle point (Å), 100 kJ/mol above the start
N -1.43 -0.13 -0.31
C -0.11 -0.87 -0.27
S -0.09 -1.38 -2.04
C -0.19 -2.06 0.65
Cl -0.55 -1.54 2.33
C 1.08 0.03 -0.07
S 2.45 -0.46 0.66
C 0.95 1.44 -0.61
C 0.51 2.32 0.53
O -0.65 2.47 0.83
H -2.12 -0.63 0.24
H -1.39 0.83 0.04
H -1.37 -0.47 -1.58
H -0.99 -2.72 0.34
H 0.76 -2.59 0.67
H 1.93 1.76 -0.98
H 0.22 1.49 -1.42
H 1.30 2.79 1.13

Product (Å), 35 kJ/mol from the start
N -1.45 -0.09 0.03
C -0.17 -0.87 -0.26
S -0.09 -1.23 -2.01
C -0.27 -2.17 0.52
Cl -0.69 -1.91 2.26
C 1.05 -0.02 0.05
S 2.25 -0.52 1.03
C 1.17 1.31 -0.68
C 0.58 2.46 0.09
O -0.56 2.47 0.50
H -1.83 -0.35 0.94
H -1.28 0.94 0.05
H -2.09 -0.33 -0.73
H -1.05 -2.79 0.10
H 0.69 -2.68 0.49
H 2.22 1.50 -0.88
H 0.64 1.23 -1.64
H 1.22 3.33 0.26

Bond lengths, start to saddle to product (Å; atoms in order): S3–H13 1.34, 1.64, 2.54; N1–H13 2.51, 1.32, 1.02


NP(CCS)NO → N=P(N)(O)CCS ([1,2] shift of a group)

Start (Å)
N 0.76 -1.63 -0.45
P 0.97 0.03 -0.20
C -0.79 0.46 0.14
C -1.72 0.21 -1.04
S -1.36 1.23 -2.50
N 1.39 0.10 1.49
O 2.83 0.17 1.60
H 0.41 -2.18 0.32
H 1.53 -2.09 -0.91
H -0.83 1.52 0.43
H -1.13 -0.12 1.00
H -1.61 -0.81 -1.38
H -2.75 0.36 -0.75
H -1.58 2.41 -1.92
H 1.07 0.98 1.90
H 3.03 -0.57 2.18

Saddle point (Å), 199 kJ/mol above the start
N 0.12 -1.81 -0.23
P 0.73 -0.27 0.09
C -0.79 0.68 0.58
C -1.79 0.77 -0.56
S -1.18 1.63 -2.03
N 1.56 -0.39 1.47
O 2.91 -0.62 -0.11
H 0.26 -2.45 0.54
H 0.51 -2.21 -1.07
H -1.26 0.19 1.44
H -0.46 1.67 0.89
H -2.71 1.26 -0.21
H -2.06 -0.23 -0.90
H -0.98 2.81 -1.44
H 1.77 0.53 1.87
H 3.45 -1.43 -0.12

Product (Å), -256 kJ/mol from the start
N 0.12 -1.97 0.15
P 0.82 -0.52 0.55
C -0.51 0.70 0.52
C -1.44 0.71 -0.69
S -0.83 1.56 -2.17
N 1.58 -0.72 1.87
O 1.63 -0.10 -0.77
H 0.26 -2.69 0.85
H 0.25 -2.30 -0.79
H -1.10 0.47 1.41
H -0.07 1.69 0.68
H -2.40 1.16 -0.42
H -1.66 -0.31 -1.01
H -0.92 2.80 -1.68
H 1.81 0.10 2.41
H 2.53 -0.44 -0.72

Bond lengths, start to saddle to product (Å; atoms in order): N6–O7 1.44, 2.09, 2.71; P2–O7 2.60, 2.22, 1.61


CSC(O)(O)C(N)F → CS.NC(F)C(=O)O (loss of methanethiol)

Start (Å)
C 1.92 1.63 0.33
S 0.74 0.93 -0.83
C -0.36 0.10 0.40
O 0.35 -0.56 1.39
O -1.14 1.03 1.08
C -1.23 -0.91 -0.35
N -0.45 -1.95 -0.88
F -1.94 -0.20 -1.33
H 2.49 0.85 0.82
H 1.40 2.23 1.08
H 2.58 2.27 -0.25
H 0.61 -1.40 1.01
H -1.51 1.62 0.41
H -1.97 -1.30 0.34
H 0.19 -1.61 -1.59
H -1.01 -2.70 -1.25

Saddle point (Å), 166 kJ/mol above the start
C 2.19 1.43 0.24
S 1.59 -0.10 -0.52
C -0.49 -0.23 0.76
O 0.16 -1.01 1.53
O -0.78 0.98 1.23
C -1.49 -0.78 -0.26
N -0.94 -1.63 -1.20
F -2.13 0.36 -0.82
H 3.15 1.24 0.70
H 1.49 1.77 1.00
H 2.30 2.19 -0.53
H 1.13 -0.96 0.84
H -1.38 1.40 0.59
H -2.26 -1.29 0.32
H -0.24 -1.19 -1.77
H -1.63 -2.13 -1.74

Product (Å), -8 kJ/mol from the start
C 2.46 1.31 -0.03
S 2.12 -0.24 -0.90
C -0.84 -0.26 1.09
O -0.18 -1.00 1.76
O -0.79 1.07 1.22
C -1.81 -0.77 0.02
N -1.15 -1.50 -0.96
F -2.51 0.38 -0.48
H 3.39 1.24 0.52
H 1.64 1.56 0.64
H 2.55 2.07 -0.79
H 1.93 -1.00 0.19
H -1.42 1.45 0.60
H -2.59 -1.37 0.50
H -0.37 -1.01 -1.37
H -1.77 -1.90 -1.65

Bond lengths, start to saddle to product (Å; atoms in order): S2–C3 1.85, 2.45, 3.56; O4–H12 0.97, 1.19, 2.63; S2–H12 2.98, 1.67, 1.34